Loss of acetylene, calculated reaction energy and barrier (electronic energies, gas phase; products apart; closed-shell steps only; machine-learned potential)

reaction energy, barrier in eV
C=CCC=C=CCO → C#C.C=C/C=C\CO: 1.11 ± 0.01, 2.86 ± 0.01
C#C[C@@]1(N)O[C@H]1C → C#C.CC1OC1=N: 1.12 ± 0.02, 3.30 ± 0.02
C#CC(O)(Cl)/C=N/O → C#C.O=C(Cl)/C=N/O: 0.28 ± 0.02, 3.53 ± 0.02
C#CC(C)(CC)/C(C)=C/S → C#C.C/C=C(C)/C(C)=C/S: 1.08 ± 0.03, 4.17 ± 0.03